Calculated reaction energies (gas phase, electronic energies; products apart; closed-shell steps only; machine-learned potential, ±0.6 kcal/mol)

reactant: CC/C(C[SiH3:1])=C(\C)[NH2:2]
product: CCC1=C(C)[NH:2][SiH2:1]C1.[H:3][H:4]
bonds: broken Si1-H3, N2-H4; formed Si1-N2, H3-H4
reaction energy: -1.6 kcal/mol

reactant: CC/C(=C(\C)[NH2:3])[CH2:1][SiH3:2]
product: CCC(C(C)=[NH:3])=[CH2:1].[SiH4:2]
bonds: broken C1-Si2, N3-H4; formed Si2-H4
reaction energy: 25.1 kcal/mol

reactant: CC/C(=C(\C)[NH2:3])[CH2:1][SiH3:2]
product: CC/C(=C(\C)[NH:3][SiH3:2])[CH3:1]
bonds: broken C1-Si2, N3-H4; formed C1-H4, Si2-N3
reaction energy: -11.2 kcal/mol

reactant: CC/[C:1](C[SiH3:2])=[C:3](\C)N
product: CC[C@@:1]1([C@H:3](C)N)C[SiH2:2]1
bonds: broken Si2-H4; formed C1-Si2, C3-H4
reaction energy: 17.6 kcal/mol

reactant: CC/C(C[SiH3])=C(\[CH3:1])[NH2:2]
product: CC/C(C[SiH3])=C(\[CH2-:1])[NH3+:2]
bonds: broken C1-H3; formed N2-H3
reaction energy: 64.9 kcal/mol

reactant: N/C(=C(\C[SiH3])[CH2:2][CH3:1])[CH3:3]
product: NC(C(C[SiH3])=[CH2:2])=[CH2:3].[CH4:1]
bonds: broken C1-C2, C3-H4; formed C1-H4
reaction energy: 19.2 kcal/mol


reactant: C/N=C(/C#C[CH:1](C)[NH:2][NH2:3])NN
product: C/N=C(/C#C[C:1](C)=[NH:2])NN.[NH3:3]
bonds: broken C1-H4, N2-N3; formed N3-H4
reaction energy: -14.5 kcal/mol